Reactions found by calculation (electronic energies, gas phase; relative to the pair in contact; products in contact; ±0.8 kcal/mol)

[Cl-:3].c1csc(COC[O:1][CH3:2])c1 → [CH3:2][Cl:3].c1csc(COC[O-:1])c1 (substitution at carbon): broken O1–C2; formed C2–Cl3; Ea = 31.7 kcal/mol, energy change 24.4 kcal/mol

COC[O:2][CH2:1]c1cccs1.[Cl-:3] → COC[O-:2].c1csc([CH2:1][Cl:3])c1 (substitution at carbon): broken C1–O2; formed C1–Cl3; Ea = 37.0 kcal/mol, energy change 25.9 kcal/mol